Lowest calculated barriers found (gas phase, electronic energies; products apart; ±0.5 kcal/mol)

# CC(=O)ONCS

| product | barrier (kcal/mol) | reaction energy (kcal/mol) |
|---|---|---|
| CC(=O)O[NH2+]C[S-] | 35 | 26 |
| CC(=O)O.N=CS | 45 | -25 |
| CC(=O)OCNS | 47 | -27 |
| CC(=O)SCNO | 52 | 4 |
| C=NOC(C)=O.S | 55 | 15 |